Computed barriers and reaction energies (gas phase, no zero-point energy; products apart; machine-learned potential, ±2 kJ/mol)

N=C(Cl)[C:1](=O)[C:2](=O)[F:3] → N=C(Cl)[C:1](=O)[F:3].[O+]#[C-:2] (loss of carbon monoxide): broken C1–C2, C2–F3; formed C1–F3; ΔE -8 kJ/mol, Ea = 200 kJ/mol

O=C(F)C(=O)[C:2](=[NH:1])[Cl:3] → O=C(F)C(=O)[C:2]#[N:1].[ClH:3] (loss of hydrogen chloride): broken N1–H4, C2–Cl3; formed Cl3–H4; ΔE +42 kJ/mol, Ea = 244 kJ/mol

O=C(C(Cl)=[NH:1])[C:2](=O)[F:3] → O=C1C(Cl)=[N:1][C:2]1=O.[FH:3] (loss of hydrogen fluoride): broken N1–H4, C2–F3; formed N1–C2, F3–H4; ΔE +104 kJ/mol, Ea = 254 kJ/mol

O=[C:3](C(F)=[O:4])[C:2](Cl)=[NH:1] → Cl[C:2]#[N:1].O=[C:3]=C(F)[OH:4] (fragmentation): broken N1–H5, C2–C3; formed O4–H5; ΔE +241 kJ/mol, Ea = 276 kJ/mol